Loss of ketene: 6 computed examples (gas phase, no zero-point energy; closed-shell steps only)

barrier in kcal/mol
CC(=O)On1cccc1 | C=C=O.On1cccc1 | 67.0 ± 0.7
CC(=O)OCC(O)O | C=C=O.OCC(O)O | 76.8 ± 0.3
CC(=O)Nn1cccc1 | C=C=O.Nn1cccc1 | 76.8 ± 0.6
O=CCSC(=O)F | C=C=O.OC(F)=S | 77.2 ± 0.5
CC(=O)n1cccc1 | C=C=O.c1cc[nH]c1 | 83.7 ± 0.6
CC(=O)CC(O)(O)CCCO | C=C=O.CC(O)(O)CCCO | 89.2 ± 0.4